Computed reactions and their energies (electronic energies, gas phase; reactants and products apart; closed-shell steps only; machine-learned potential, ±4 kJ/mol)

CCO[N:1]1[CH2:2][O:3][CH2:4]1>>CCO[N:1]=[CH2:4].[CH2:2]=[O:3]
broken N1-C2, O3-C4
reaction energy -15 kJ/mol

C1OCN1[O:3][CH2:2][CH3:1]>>C1OCN1[OH:3].[CH2:1]=[CH2:2]
broken C1-H4, C2-O3; formed O3-H4
reaction energy 80 kJ/mol

* * *

C1O[N:4]=C([CH3:3])S1.F[C:2](C1CC1)=[CH2:1]>>F[C:2](C1CC1)([CH3:1])[N:4]1OCSC1=[CH2:3]
broken C3-H5; formed C1-H5, C2-N4
reaction energy -18 kJ/mol

C[C:3]1=[N:4]OCS1.FC(=[CH2:1])[CH:2]1CC1>>C[C:3]1([CH2:1]C(F)=[C:2]2CC2)SCO[NH:4]1
broken C2-H5; formed C1-C3, H5-N4
reaction energy 15 kJ/mol

C1O[N:4]=C([CH3:3])S1.F[C:2](C1CC1)=[CH2:1]>>F[CH:2](C1CC1)[CH2:1][N:4]1OCSC1=[CH2:3]
broken C3-H5; formed C1-N4, C2-H5
reaction energy 0 kJ/mol

CC1=NO[CH2:3]S1.F[C:2](C1CC1)=[CH2:1]>>CC1=NO[C@H:3]([C@:2](F)(C2CC2)[CH3:1])S1
broken C3-H4; formed C1-H4, C2-C3
reaction energy -115 kJ/mol

* * *

CC1CC[PH:1]1.CO[C:2]1=[C:3](O)C1>>CO[C@@:2]1([P:1]2CC[C@@H]2C)C[C@H:3]1O
broken P1-H4; formed P1-C2, H4-C3
reaction energy -224 kJ/mol